Calculated reactions, lowest barriers found (electronic energies, gas phase; relative to separate molecules; closed-shell steps only; ±0.8 kcal/mol)

CC1=CPOO1.CCC1=CCC1
1. CCC1=CC[C@@H]1[C@@]1(C)CPOO1; ΔE = -25 kcal/mol   activation energy 38 kcal/mol  (addition)
C=C=N/N=C(\C)SC
1. C=C=NN(C)C(C)=S; ΔE = -1 kcal/mol   activation energy 60 kcal/mol  ([1,3] shift of a group)
2. C=C1CC(SC)N=N1; ΔE = -17 kcal/mol   activation energy 86 kcal/mol
C/C(BO)=C/N.N#C/C=N/CO
1. C=C(BO)[C@@H](N)[C@H](C#N)NCO; ΔE = -16 kcal/mol   activation energy 30 kcal/mol  (addition)
2. C=C(BO)C(N)C(=N)/C=N/CO; ΔE = -3 kcal/mol   activation energy 40 kcal/mol  (addition)
C/C(N)=C\N1C=NO1.F[C@H]1C2=C1[C@@H]2Cl
1. CC(=N)[C@@H](N1C=NO1)[C@]12[C@H]([C@H]1Cl)[C@@H]2F; ΔE = -71 kcal/mol   activation energy -2 kcal/mol  (addition)